Isomers by computed energy, kJ/mol (electronic energies, gas phase; best shapes found; ±1.5 kJ/mol)

CC1CC(=O)C(C)(C)C1 < CC1(O)C=CCC1(C)C < C=CCC(C)(C)C(C)=O < CC1OCC=CC1(C)C ≈ C=C1OCCCC1(C)C < C=CCC(C)(C)C(=C)O < C=CCOC(C)=C(C)C < CC1(C)C[C@H]2CO[C@]21C
0, 62, 85, 88, 88, 131, 181, 182

---

C=C1CO[C@H](N)O[Si@@H](C)P1 < C=C(COC(N)=O)P[SiH2]C < C[SiH2]PC1(C)COC(=N)O1 < C=C1COC(N)OP1[SiH2]C < C=C1COC(N)(O)P1[SiH2]C
0, 64, 103, 110, 126